Computed reactions and their energies (gas phase, electronic energies; reactants and products apart)

reaction, reaction energy (kcal/mol)
COC1=NBC=C=C1SC -> C=[S+]c1cc[bH-]nc1OC | -19 ± 1
COC1=NBC=C=C1SC -> COC1=C(SC)C=C2BN21 | -10 ± 1
COC1=NBC=C=C1SC -> COC1=C(SC)C2=CB2N1 | 10 ± 1
COC1=NBC=C=C1SC -> COC1=C(SC)C#CBN1 | -5 ± 1
COC1=NBC=C=C1SC -> C=S.COC1=C=C=CBN1 | 22 ± 1
C=C=C=CS.CNCCSN -> CNCCSNCC#CCS | -22 ± 1
OC(S)C#CS -> O.S=CC#CS | 7 ± 1
OC(S)C#CS -> O/C=C(/S)[C]S | 8 ± 1
OC(S)C#CS -> O=CC#CS.S | 10 ± 1
OC(S)C#CS -> OC(S)C=C=S | -15 ± 1
OC(S)C#CS -> OC([S-])C=C=[SH+] | 44 ± 2
OC(S)C#CS -> OC=C=C(S)S | -3 ± 1
C=C/C=N/Br -> BrN1C=CC1 | 23 ± 1
C=C/C=N/Br -> C=C=CNBr | 24 ± 1